Computed activation energies (gas phase, no zero-point energy; relative to separate molecules)

reactant: CC([NH:2][C:1](C)=O)=[O:3]
product: CC(=[NH:2])[O:3][C:1](C)=O
bonds: broken C1–N2; formed C1–O3
barrier: 40.2 ± 0.5 kcal/mol

reactant: CC(=O)[NH:1]C(C)=[O:2]
product: CC(=O)/[N:1]=C(\C)[OH:2]
bonds: broken N1–H3; formed O2–H3
barrier: 43.2 ± 0.5 kcal/mol

reactant: CC(=O)NC([CH3:1])=[O:2]
product: CC(=O)NC(=[CH2:1])[OH:2]
bonds: broken C1–H3; formed O2–H3
barrier: 50.8 ± 0.5 kcal/mol

reactant: CC(=O)[NH:3][C:1](=O)[CH3:2]
product: CC(=O)[N:3]=[C:1]=O.[CH4:2]
bonds: broken C1–C2, N3–H4; formed C2–H4
barrier: 88.9 ± 0.5 kcal/mol

---

reactant: C1OC1C[CH:1]=[O:2].N[NH2:3]
product: N[NH:3][C@@H:1](C[C@H]1CO1)[OH:2]
bonds: broken N3–H4; formed C1–N3, O2–H4
barrier: 29.4 ± 0.6 kcal/mol

reactant: N[NH2:4].O=CC[CH:1]1[CH2:2][O:3]1
product: N[NH2:4].O=CC/[CH:1]=[CH:2]\[OH:3]
bonds: broken C1–O3, C2–H5, N4–H6; formed O3–H6, H5–N4
barrier: 55.1 ± 2.1 kcal/mol

reactant: N[NH2:3].O=[CH:1][CH2:2]C1CO1
product: C1OC1[CH3:2].N[NH:3][CH:1]=O
bonds: broken C1–C2, N3–H4; formed C1–N3, C2–H4
barrier: 63.4 ± 0.6 kcal/mol

---

reactant: C[C:1](=O)[Br:2].[SH2:3]
product: C[C:1](=O)[SH:3].[BrH:2]
bonds: broken C1–Br2, S3–H4; formed C1–S3, Br2–H4
barrier: 25.7 ± 0.4 kcal/mol

reactant: C[C:1](Br)=[O:2].[SH2:3]
product: C[C:1](Br)([OH:2])[SH:3]
bonds: broken S3–H4; formed C1–S3, O2–H4
barrier: 44.6 ± 0.3 kcal/mol

reactant: C[C:1](=O)[Br:2].[SH2:3]
product: C[CH:1]=O.[Br:2][SH:3]
bonds: broken C1–Br2, S3–H4; formed C1–H4, Br2–S3
barrier: 70.1 ± 2.0 kcal/mol